[4+2] cycloaddition, calculated barrier and reaction energy (gas phase, no zero-point energy; relative to separate molecules; from a machine-learned potential, ±4 kJ/mol)

barrier, reaction energy in kJ/mol
C=C/C=C1\CS1.NC/C(O)=C/Cl>>NC[C@]1(O)[C@@H](Cl)CC=C[C@@]12CS2  109  -217
ClC1C=CNO1.O=C1CSC1=S>>Cl[C@H]1ON[C@H]2OC3=C(SC3)S[C@@H]12  113  -29
C#CC(P)CC.C=C1C2=NC12Br>>CC[C@H](P)C1=CN2C3=C(C1)[C@]32Br  145  -4
C/C(S)=N\C#N.FC1=CCCO1>>C[C@]1(S)N=C=N[C@@H]2CCO[C@@]21F  183  8
C=C(Cl)C(=O)Cl.NC1C=C(Cl)C1>>N[C@H]1C[C@@]2(Cl)OC(Cl)=C(Cl)C[C@@H]12  90  -102
C/C(S)=N\C#N.FC1=CCCO1>>C[C@]1(S)N=C=N[C@H]2CCO[C@]21F  172  8